Isomers, calculated energies in kcal/mol (electronic energies, gas phase; best shapes found; from a machine-learned potential, ±0.5 kcal/mol)

CSC(=O)C(=S)CO  0.0
CSC1(CO)SC1=O  11.2
CSC(=O)C1(S)CO1  14.7

---

CCCS(=O)[O-]  0.0
CC/C=S(/[O-])O  36.9
CC/C=S(\[O-])O  37.3